Calculated reaction energies (gas phase, no zero-point energy; reactants and products apart; from a machine-learned potential)

reaction, reaction energy (kJ/mol)
N=C(O)C(=O)O.OCC1=C2CP12 >> O=C(O)C1(O)NC23CP12=C3CO  -64 ± 4
C/C(CCl)=C(/F)Cl >> C=C(C)C(F)(Cl)Cl  3 ± 2
C/C(CCl)=C(/F)Cl >> C/C(=C\Cl)C(F)Cl  -9 ± 2
C/C(CCl)=C(/F)Cl >> CC1=C(Cl)C1Cl.F  157 ± 2
C/C(CCl)=C(/F)Cl >> C/C(Cl)=C(/F)CCl  1 ± 2
CC=C=C=CS.S=c1occs1 >> CC=C=C(C=S)C1COC(=S)S1  -121 ± 4
CC=C=C=CS.S=c1occs1 >> CC=C=C(C=S)C1CSC(=S)O1  -149 ± 4
CC=C=C=CS.S=c1occs1 >> C[C@H]1C#C[C@@H](S)S[C@]12OC=CS2  10 ± 4
CC=C=C=CS.S=c1occs1 >> CC=C=C(C=S)C1(S)OC=CS1  -58 ± 4
CC=C=C=CS.S=c1occs1 >> C[C@H]1C#C[C@@H](S)[C@H]2OC(=S)S[C@H]21  -21 ± 4
CC=C=C(C)ONC >> C/C=C/C(C)=O.C=N  -193 ± 2
CC=C=C(C)ONC >> CC#CCC.CN=O  69 ± 2
CC(C)[C@H](C)P(C)[C@@H](N)Cl >> CC(C)C(C)P(C)C=N.Cl  69 ± 3
CC(C)[C@H](C)P(C)[C@@H](N)Cl >> CC(C)C(C)P(C)(N)=CCl  64 ± 3
CNN([SiH3])CC(=O)S >> CNN([SiH3])CC(O)=S  14 ± 2
CNN([SiH3])CC(=O)S >> CNN1CC(S)O[SiH2]1  -108 ± 2
CNN([SiH3])CC(=O)S >> CN[SiH2]NCC(=O)S  -216 ± 2
CNN([SiH3])CC(=O)S >> C=N[SiH3].CN.O=C=S  -32 ± 2
CNN([SiH3])CC(=O)S >> CNN([SiH3])C=C=O.S  144 ± 2
CNN([SiH3])CC(=O)S >> CNN([SiH3])/C=C(/O)S  69 ± 2
CNN([SiH3])CC(=O)S >> CNN([SiH3])/C=C(\O)S  54 ± 2
CNN([SiH3])CC(=O)S >> CNN(C)[SiH3].O=C=S  -23 ± 2
O=C[C@H]1C(=O)[C@@H]1CO >> O=C=C(/C=C\O)CO  -55 ± 1
O=C[C@H]1C(=O)[C@@H]1CO >> O=C1C=COC1CO  -138 ± 1
O=C[C@H]1C(=O)[C@@H]1CO >> O=C=CC(C=O)CO  -75 ± 1
O=C[C@H]1C(=O)[C@@H]1CO >> O=C[C@@H]1[C@H]2CO[C@@]12O  33 ± 1
CC1SC1=C=O.O=c1oocc1Br >> CC1=C(C(=O)[C@H]2OOC(=O)[C@@H]2Br)S1  -26 ± 4